[R]C(O)(O)CC#C (loss of water): computed barriers against R (electronic energies, gas phase; products apart; lowest routes found; machine-learned potential)

R = oxiranyl: C#CCC(O)(O)C1CO1 → C#CCC(=O)C1CO1.O

| R | barrier (kJ/mol) | reaction energy (kJ/mol) |
|---|---|---|
| trimethylsilyl | 190 ± 3 | 40 ± 3 |
| cyanomethyl | 192 ± 3 | 49 ± 3 |
| oxiranyl | 192 ± 2 | 52 ± 2 |
| 4-methylphenyl | 193 ± 2 | 32 ± 2 |
| 4-chlorophenyl | 199 ± 4 | 35 ± 4 |
| phenyl | 206 ± 2 | 34 ± 2 |
| difluoromethyl | 209 ± 3 | 64 ± 3 |